Calculated reaction energies (gas phase, electronic energies; relative to separate molecules; closed-shell steps only; machine-learned potential, ±0.5 kcal/mol)

reactant: C=C/C=C\Cl.CONC(N)O
product: CON[C@@H](N)O[C@@H](C)/C=C\Cl
reaction energy: -11.8 kcal/mol

reactant: C=C/C=C\Cl.CONC(N)O
product: C=CC[C@@H](Cl)O[C@@H](N)NOC
reaction energy: -14.3 kcal/mol


reactant: C1=COPC=C1
product: O=C/C=C\C=P
reaction energy: 19.9 kcal/mol

reactant: C1=COPC=C1
product: C1=CCOP=C1
reaction energy: -2.1 kcal/mol

reactant: C1=COPC=C1
product: C1=C[P-][O+]=CC1
reaction energy: 25.0 kcal/mol

reactant: C1=COPC=C1
product: C1=CC2OP2C1
reaction energy: 4.5 kcal/mol